Loss of ketene, calculated reaction energy and barrier (electronic energies, gas phase; products apart; closed-shell steps only; ±0.6 kcal/mol)

reaction energy, barrier in kcal/mol
CC(=O)/C(C=O)=C(/C)F>>C=C=O.CC(F)=C=CO  +54  66
C=C(O)CC(C)(CC)NC>>C=C=O.CCC(C)(C)NC  +20  96
C[BH2-][O+](C)CC=O>>C=C=O.C[BH2-][OH+]C  +11  82
C#COC1(OC)CCN1>>C=C=O.COC1=NCC1  -21  7
CC(=O)SC#C[C@]1(C)C[C@H]1C>>C=C=O.C[C@@H]1C[C@@]1(C)C=C=S  +21  54
C=COC(C)(Cl)N=C>>C/N=C(/C)Cl.C=C=O  +1  47